Easiest reactions found, calculated (gas phase, no zero-point energy; products apart; machine-learned potential, ±0.8 kcal/mol)

reaction, barrier, reaction energy (kcal/mol)
COC(C)(F)OC#CSC=O>>C=C(F)OC.O=C=CSC=O,35.4,-2.9
COC(C)(F)OC#CSC=O>>C=C(F)OC.O=CSC#CO,43.7,30.9
COC(C)(F)OC#CSC=O>>COC(C)(F)C(=C=O)SC=O,44.0,-31.4
COC(C)(F)OC#CSC=O>>CC(=C=O)SC=O.CC(=O)F,62.2,-39.3
COC(C)(F)OC#CSC=O>>CC(=O)OC#CSC=O.CF,76.4,6.7
B[C@@]12CC[C@H]1[C@@H]2C>>B=C1CCC1CC,48.2,17.6
B[C@@]12CC[C@H]1[C@@H]2C>>BC(=C)C(C)C=C,48.4,-5.2
B[C@@]12CC[C@H]1[C@@H]2C>>B=C1CCCC1C,67.0,-2.2